Calculated relative energies of isomers, kJ/mol (electronic energies, gas phase; best shapes found; machine-learned potential)

| isomer | energy |
|---|---|
| CC1=COC(=O)[C@@]2(O)S[C@@]12C | 0 |
| CC1=COC(=O)C(=O)C1(C)S | 11 ± 3 |
| C[C@@H](C=O)[C@@]1(C)SC(=O)C1=O | 16 ± 3 |
| CC1=CO[C@@]2(O)S[C@]1(C)C2=O | 61 ± 3 |
| CC(=S)/C(C)=C\OC(=O)C=O | 80 ± 3 |
| CC(=S)/C(C)=C\OC(O)=C=O | 235 ± 3 |
| C=C(S)/C(C)=C\OC(O)=C=O | 263 ± 3 |

| isomer | energy |
|---|---|
| CC1=NC=COC1 | 0 |
| C=C1COCC=N1 | 29 ± 2 |
| C1OCC2CC1=N2 | 238 ± 2 |

| isomer | energy |
|---|---|
| C=NCN(N)CC(C)=O | 0 |
| CC1([O-])C[NH+]=CN(N)C1 | 47 ± 3 |
| CC1(C)CN(N)C=NO1 | 57 ± 3 |
| CC12CN(N)CN(C1)O2 | 158 ± 3 |

| isomer | energy |
|---|---|
| FC1(Br)CCNCS1 | 0 |
| C=NCCC(F)(S)Br | 77 ± 2 |
| C=NCSC(C)(F)Br | 79 ± 2 |
| F/C(Br)=C/CNCS | 108 ± 2 |

| isomer | energy |
|---|---|
| CC(F)CCNC=O | 0 |
| N[C@@H]1C[C@@H](F)C[C@H]1O | 43 ± 2 |
| NCCC(F)CC=O | 79 ± 2 |
| N[C]CC(F)CCO | 222 ± 2 |

| isomer | energy |
|---|---|
| C[C@]1(O)C[C@@H](/C=C/C=O)C1 | 0 |
| C[C@]12C[C@H](C1)[C@@H](CC=O)O2 | 9 ± 2 |
| CC1=C[C@H]([C@H](O)CC=O)C1 | 31 ± 2 |
| CC1=C[C@@H]([C@H](O)CC=O)C1 | 32 ± 2 |

| isomer | energy |
|---|---|
| O=C1C=NCCO1 | 0 |
| O=C=C=NCCO | 225 ± 2 |
| OC1=C=NCCO1 | 257 ± 2 |

| isomer | energy |
|---|---|
| O=COC=C=CO | 0 |
| O=C=C=COCO | 14 ± 1 |
| O=C=CC1OCO1 | 26 ± 1 |
| OC#CC1OCO1 | 173 ± 1 |

| isomer | energy |
|---|---|
| COC(=N)CCC=N | 0 |
| COC1=NNCCC1 | 44 ± 2 |
| C=CCC(N=N)OC | 169 ± 2 |
| CCCC(=[N+]=[N-])OC | 178 ± 2 |
| COC1=N[NH2+]C[CH-]C1 | 341 ± 2 |

| isomer | energy |
|---|---|
| C#CCC(CC=O)C1CCC1 | 0 |
| C1=COCCC(C2CCC2)C=1 | 60 ± 2 |
| O[C@@H]1C=C=C[C@H](C2CCC2)C1 | 74 ± 2 |